Lowest calculated barriers found (gas phase, no zero-point energy; relative to separate molecules; ±4 kJ/mol)

reaction, barrier, reaction energy (kJ/mol)
N=C1SOC1O.NC/C(O)=C/S >> NCC(=O)[C@H](S)[C@@]1(N)SO[C@@H]1O  77  -114
N=C1SOC1O.NC/C(O)=C/S >> N=C(S/C=C(\O)CN)C(O)OS  140  -96
N=C1SOC1O.NC/C(O)=C/S >> N=C1SO[C@H]1O[C@](O)(CN)CS  144  -67